Reactions found by calculation (electronic energies, gas phase; reactants and products apart; closed-shell steps only)

N#CCS(=O)(=[O:1])[NH2:2] → N#CCS(=O)([OH:1])=[NH:2] ([1,3] hydrogen shift): broken N2–H3; formed O1–H3; barrier 49.2 ± 0.5 kcal/mol, reaction energy +25.4 ± 0.5 kcal/mol

O=[S:2](=O)([CH2:1]C#[N:4])[NH2:3] → C(=[CH2:1])=[NH:4].O=[S:2](=O)=[NH:3] (fragmentation): broken C1–S2, N3–H5; formed N4–H5; barrier 58.4 ± 0.5 kcal/mol, reaction energy +58.0 ± 0.5 kcal/mol

N#C[CH2:1]S(N)(=O)=[O:2] → N#C[CH:1]=S(N)(=O)[OH:2] ([1,3] hydrogen shift): broken C1–H3; formed O2–H3; barrier 58.8 ± 0.5 kcal/mol, reaction energy +39.1 ± 0.5 kcal/mol

N#C[CH2:1][S:2](=O)(=O)[NH2:3] → N#C[CH3:1].O=[S:2](=O)=[NH:3] (fragmentation): broken C1–S2, N3–H4; formed C1–H4; barrier 85.6 ± 0.5 kcal/mol, reaction energy +30.1 ± 0.5 kcal/mol

NS(=O)(=O)[CH2:1]C#[N:2] → NS(=O)(=O)[CH:1]=C=[NH:2] (rearrangement): broken C1–H3; formed N2–H3; barrier 90.2 ± 0.5 kcal/mol, reaction energy +22.9 ± 0.5 kcal/mol

---

CN[CH:1](/C(=C\[OH:3])C(=O)CBr)[CH3:2] → CN/[CH:1]=C(\C=[O:3])C(=O)CBr.[CH4:2] (loss of methane): broken C1–C2, O3–H4; formed C2–H4; barrier 62.0 ± 0.8 kcal/mol, reaction energy +4.2 ± 0.8 kcal/mol

CC(N[CH3:1])/[C:2](C(=O)CBr)=[CH:3]\O → C[C@H]1N[CH2:1][C@@H:3](O)[C@H:2]1C(=O)CBr (rearrangement): broken C1–H4; formed C1–C3, C2–H4; barrier 105.5 ± 0.8 kcal/mol, reaction energy -3.6 ± 0.8 kcal/mol

---

C1N[C:3](C/[N:2]=N\[CH3:1])=[C:4]=NS1 → C1N[C:3]2(C[N:2]2N=[CH2:1])[CH:4]=NS1 (rearrangement): broken C1–H5; formed N2–C3, C4–H5; barrier 21.0 ± 0.7 kcal/mol, reaction energy -29.5 ± 0.8 kcal/mol

C/N=N\C[C:1]1=C=N[S:2][CH2:3][NH:4]1 → C/N=N\C[C:1]#CN=[S:2].[CH2:3]=[NH:4] (retro-[4+2] cycloaddition): broken C1–N4, S2–C3; barrier 44.4 ± 0.7 kcal/mol, reaction energy +41.8 ± 2.1 kcal/mol

---

CS(=O)[CH2:2]/C([O-])=[CH:1]/CC[CH:3]=[O:4] → CS(=O)/[CH:2]=C(\[O-])[CH:1]1CC[CH:3]1[OH:4] (rearrangement): broken C2–H5; formed C1–C3, H5–O4; barrier 22.3 ± 0.8 kcal/mol, reaction energy +8.0 ± 0.8 kcal/mol

CS(=O)C/C([O-])=C/C[CH2:1]C=[O:2] → CS(=O)C/C([O-])=C/C/[CH:1]=C/[OH:2] ([1,3] hydrogen shift): broken C1–H3; formed O2–H3; barrier 72.9 ± 0.8 kcal/mol, reaction energy +13.1 ± 0.8 kcal/mol

---

CO/[CH:3]=[C:4]1/CO1.O/[N:1]=C(/Br)[OH:2] → CO[CH2:3][C:4]1([N:1](O)C(Br)=[O:2])CO1 (addition): broken O2–H5; formed N1–C4, H5–C3; barrier 27.1 ± 0.8 kcal/mol, reaction energy -40.8 ± 0.8 kcal/mol

CO/[CH:3]=[C:4]1/CO1.O/C(Br)=[N:2]\[OH:1] → CO[CH2:3][C:4]1(/[N+:2](=C(/O)Br)[O-:1])CO1 (addition): broken O1–H5; formed N2–C4, H5–C3; barrier 27.8 ± 0.8 kcal/mol, reaction energy -21.4 ± 0.8 kcal/mol

---

NNC/C(C(O)=[CH2:1])=[CH:2]\F → NNCC1=C(O)[CH2:1][CH:2]1F (ring closure (ring of 4)): formed C1–C2; barrier 35.8 ± 0.6 kcal/mol, reaction energy +3.6 ± 0.6 kcal/mol

C=C(O)/C(=C/F)[CH2:1][NH:2][NH2:3] → C=C(O)/C(=C/F)[CH:1]=[NH:2].[NH3:3] (loss of ammonia): broken C1–H4, N2–N3; formed N3–H4; barrier 67.3 ± 0.6 kcal/mol, reaction energy -11.3 ± 0.6 kcal/mol

---

CP(O)C[CH:3]([CH2:2]C=[CH2:1])[CH3:4] → C([CH3:1])=[CH2:2].CP(O)C[CH:3]=[CH2:4] (loss of propene): broken C2–C3, C4–H5; formed C1–H5; barrier 62.2 ± 0.6 kcal/mol, reaction energy +22.4 ± 0.6 kcal/mol

CC(C[CH:2]=[CH2:1])[CH2:3]P(C)O → C[C@H]1C[C@H:2]([CH3:1])[CH:3]1P(C)O (rearrangement): broken C3–H4; formed C1–H4, C2–C3; barrier 67.3 ± 2.1 kcal/mol, reaction energy +1.5 ± 0.6 kcal/mol

C=CCC(C)[CH2:1][P:2](C)[OH:3] → C=CCC(C)[CH3:1].C[P:2]=[O:3] (fragmentation): broken C1–P2, O3–H4; formed C1–H4; barrier 70.2 ± 0.6 kcal/mol, reaction energy +21.0 ± 0.6 kcal/mol

CP(O)C[CH:3](C)C[CH:2]=[CH2:1] → CP(O)C[C@:3]1(C)C[C@@H:2]1[CH3:1] (rearrangement): broken C3–H4; formed C1–H4, C2–C3; barrier 79.4 ± 2.1 kcal/mol, reaction energy +4.2 ± 0.6 kcal/mol

CC(C[CH:2]=[CH2:1])[CH2:3]P(C)O → C[C@@H]1C[CH2:2][CH2:1][C@@H:3]1P(C)O (rearrangement): broken C3–H4; formed C1–C3, C2–H4; barrier 100.4 ± 0.6 kcal/mol, reaction energy -14.2 ± 0.6 kcal/mol

---

CC(=C=O)[C:1](C)([OH:2])[N:3](C)C=[O:4] → C/[N:3]=C/[OH:4].CC(=C=O)[C:1](C)=[O:2] (fragmentation): broken C1–N3, O2–H5; formed O4–H5; barrier 21.1 ± 0.8 kcal/mol, reaction energy +12.8 ± 0.8 kcal/mol

CC(=C=O)[C:1](C)([OH:2])[N:3](C)C=[O:4] → C/[N:3]=C\[OH:4].CC(=C=O)[C:1](C)=[O:2] (fragmentation): broken C1–N3, O2–H5; formed O4–H5; barrier 40.6 ± 0.8 kcal/mol, reaction energy +16.3 ± 0.8 kcal/mol

CC(=C=O)[C:1](O)([CH3:2])[N:3](C)C=[O:4] → C/[N:3]=C\[OH:4].CC(=C=O)[C:1](O)=[CH2:2] (fragmentation): broken C1–N3, C2–H5; formed O4–H5; barrier 61.7 ± 0.8 kcal/mol, reaction energy +31.9 ± 0.8 kcal/mol

CN(C=O)[C:3](O)([C:1](C)=C=[O:2])[CH3:4] → CN(C=O)[C:3](O)=[CH2:4].C[C:1]#C[OH:2] (fragmentation): broken C1–C3, C4–H5; formed O2–H5; barrier 62.7 ± 0.8 kcal/mol, reaction energy +49.2 ± 0.8 kcal/mol

CN(C(C)(O)C([CH3:1])=[C:2]=O)[CH:3]=[O:4] → CN1[C@@](C)(O)C(=[CH2:1])[C:2](=O)[C@H:3]1[OH:4] (rearrangement): broken C1–H5; formed C2–C3, O4–H5; barrier 64.8 ± 0.8 kcal/mol, reaction energy +1.4 ± 0.8 kcal/mol